[1,3] hydrogen shift: 8 computed examples (gas phase, no zero-point energy; closed-shell steps only; ±2 kJ/mol)

(reaction energy, barrier; kJ/mol)
O=C1N[SiH2]CO1 → OC1=N[SiH2]CO1: +59, 209
C=C(Cl)C#CC(N)(O)S → C=C(Cl)C#CC([NH3+])(O)[S-]: +64, 121
CC(=O)N(N)CN → C=C(O)N(N)CN: +107, 289
CC(C)C(=S)CC#CO → CC(C)=C(S)CC#CO: +7, 260
CNC(O)(S)C(C)=O → C[NH2+]C(O)([S-])C(C)=O: +29, 107
CC(C)CC(Cl)C=N → CC(C)C/C(Cl)=C\N: +4, 282
C=CNC(=C)N=C → C=NC(=C)/N=C/C: -15, 289
C/C=C(/N)C#CC(F)=S → CCC(=N)C#CC(F)=S: +2, 282